Calculated reactions and barriers (gas phase, electronic energies; relative to separate molecules; ±4 kJ/mol)

C[C@@H]1[C@H]2[C:1](=O)[N:2]12.OCC1(F)C[NH:3]1 → C[C@@H]1[C@@H]([C:1](=O)[N:3]2C[C@]2(F)CO)[NH:2]1 (two become one): broken C1–N2, N3–H4; formed C1–N3, N2–H4; Ea = 118 kJ/mol, ΔE = -185 kJ/mol